Calculated reaction energies (gas phase, electronic energies; reactants and products apart; closed-shell steps only; ±0.03 eV)

reaction, reaction energy (eV)
CC[C@H](/C=C/N)[C@@H](C)O>>CC/C=C/CN.CC=O,0.85
CC[C@H](/C=C/N)[C@@H](C)O>>CC[C@H](CC=N)[C@@H](C)O,0.03
CC[C@H](/C=C/N)[C@@H](C)O>>C=CC(/C=C/N)CC.O,0.72
CC[C@H](/C=C/N)[C@@H](C)O>>CC[C@H](/[C-]=C/[NH3+])[C@@H](C)O,3.12
CC[C@H](/C=C/N)[C@@H](C)O>>CC=O.CCC/C=C/N,0.68
C=NC(C)(CC)SN>>CC/C(C)=N/CSN,-0.16
C=NC(C)(CC)SN>>CCC1(C)N(C)S1=N,1.33
C/C=C/SSC.NO[C@H]1N[C@@H]1O>>CC[C@@H](O[C@H]1N[C@@H]1ON)SSC,-0.71
C[C@H]1C[C@H](C=N)N(C)C1>>C=NCC(C)C/C=C/N,0.52
C[C@H]1C[C@H](C=N)N(C)C1>>CC1[CH-]C(C=N)[NH+](C)C1,2.68